Computed reactions and their energies (gas phase, electronic energies; reactants and products apart; closed-shell steps only)

**CO/C(CO)=C(\Br)CO**
→ CO[C@]1([C@H](Br)CO)CO1: energy change 10 ± 3 kJ/mol
→ C=C(Br)/C(=C/O)OC.O: energy change 12 ± 3 kJ/mol
→ COC(Br)=C(CO)CO: energy change -8 ± 3 kJ/mol
→ CO[C@H](CO)[C@@]1(Br)CO1: energy change 43 ± 3 kJ/mol

* * *

**CCCOC(CC)SC**
→ CCCO.[CH2-]/[S+]=C\CC: energy change 215 ± 3 kJ/mol
→ CCC=O.CCCSC: energy change 31 ± 3 kJ/mol
→ CCC=S.CCCOC: energy change 110 ± 3 kJ/mol

* * *

**N=CC([SiH3])CO**
→ C=CC=N.O[SiH3]: energy change -37 ± 2 kJ/mol
→ C=O.N/C=C/[SiH3]: energy change 82 ± 2 kJ/mol
→ C=C([SiH3])C=N.O: energy change 41 ± 2 kJ/mol
→ [NH2+]=CC([SiH2-])CO: energy change 111 ± 2 kJ/mol
→ N[C@H]1OC[C@@H]1[SiH3]: energy change 41 ± 2 kJ/mol
→ C=O.N=CC[SiH3]: energy change 86 ± 2 kJ/mol
→ C#N.OCC[SiH3]: energy change 50 ± 2 kJ/mol

* * *

**C=C(C)[C@](C)(O)[C@@H](C)OC**
→ CO[C@H](C)[C@@]1(C)OC1(C)C: energy change 37 ± 2 kJ/mol
→ C=CC(C)(O)C(=C)C.CO: energy change 86 ± 2 kJ/mol
→ C.C=C(C)C(=O)C(C)OC: energy change 35 ± 2 kJ/mol
→ C=C(C)C(C)=O.CCOC: energy change 42 ± 2 kJ/mol
→ CO[C@@H]1CC[C@@H](C)[C@]1(C)O: energy change -64 ± 2 kJ/mol

* * *

**C#C[C@]1(CS)C[C@@H]1O**
→ C=C=C(CS)CC=O: energy change -82 ± 2 kJ/mol
→ C#CC(C)(C=O)CS: energy change -71 ± 2 kJ/mol

* * *

**C#C/C(O)=C\F.N=C=C(O)ON**
→ N#CC(O)(/C=C/C(O)=C\F)ON: energy change -322 ± 4 kJ/mol
→ C#C[C@](O)(CF)[C@](O)(C#N)ON: energy change -242 ± 4 kJ/mol